Calculated start, saddle point and product (gas phase, electronic energies; ±1 kcal/mol)

N#Cc1ccc(CC(=O)CCCl)cc1 → C=CC(=O)Cc1ccc(C#N)cc1.Cl (loss of hydrogen chloride)

Reactant (Å):
C 0.9 0.4 -1.5
C 1.8 -0.6 -0.7
O 3.0 -0.3 -0.6
C 1.2 -1.8 -0.1
C -0.2 0.9 -0.6
C 0.1 1.7 0.5
C -0.9 2.2 1.4
C -2.2 1.8 1.2
C -3.2 2.2 2.1
N -4.0 2.6 2.8
C -2.5 0.9 0.1
C -1.5 0.5 -0.7
C 2.2 -2.9 -0.0
Cl 2.5 -3.6 -1.7
H 1.5 1.2 -1.9
H 0.5 -0.2 -2.3
H 0.9 -1.5 0.9
H 0.3 -2.1 -0.6
H 1.1 2.1 0.6
H -0.6 2.8 2.2
H -3.5 0.6 -0.0
H -1.8 -0.2 -1.6
H 1.7 -3.8 0.6
H 3.1 -2.6 0.4

Transition state (Å), 60.2 kcal/mol above it:
C 0.9 0.6 -1.4
C 1.9 -0.5 -0.9
O 3.1 -0.4 -1.1
C 1.3 -1.7 -0.3
C -0.2 1.0 -0.4
C 0.1 1.9 0.6
C -0.9 2.2 1.5
C -2.2 1.7 1.4
C -3.2 2.1 2.4
N -4.0 2.4 3.1
C -2.5 0.8 0.4
C -1.5 0.4 -0.5
C 2.1 -2.7 0.1
Cl 1.6 -4.1 -1.9
H 1.5 1.5 -1.7
H 0.4 0.2 -2.3
H 0.3 -1.6 0.1
H 1.1 -2.5 -1.3
H 1.1 2.3 0.7
H -0.7 2.9 2.3
H -3.5 0.4 0.3
H -1.7 -0.2 -1.3
H 1.8 -3.5 0.7
H 3.2 -2.7 -0.1

Product (Å), at 15.4 kcal/mol:
C 0.7 0.3 -1.4
C 1.9 -0.4 -0.7
O 3.0 -0.0 -0.7
C 1.5 -1.7 0.1
C -0.3 0.8 -0.5
C 0.1 1.7 0.6
C -0.9 2.2 1.5
C -2.2 1.8 1.3
C -3.2 2.3 2.2
N -4.0 2.7 3.0
C -2.6 0.9 0.3
C -1.6 0.4 -0.6
C 2.4 -2.4 0.7
Cl 1.2 -3.2 -3.1
H 1.2 1.1 -2.0
H 0.3 -0.4 -2.1
H 0.4 -1.9 0.1
H 1.8 -3.2 -2.0
H 1.1 2.0 0.7
H -0.6 2.8 2.2
H -3.6 0.6 0.2
H -1.9 -0.3 -1.4
H 2.1 -3.3 1.2
H 3.4 -2.1 0.7

Changing bonds at start, saddle and product (Å; atoms numbered as listed): C4–H18 1.09, 1.31, 2.56; C13–Cl14 1.79, 2.45, 4.07; Cl14–H18 2.86, 1.71, 1.28


CS(=O)(=O)CC(=O)Cc1ccncc1 → CS(=O)(=O)/C=C(\O)Cc1ccncc1 ([1,3] hydrogen shift)

Reactant (Å):
C -0.6 -1.1 0.5
C 0.8 -0.6 0.5
O 1.8 -1.4 0.7
C 1.1 0.9 0.4
C -1.2 -0.9 -0.9
C -2.2 -0.0 -1.2
C -2.7 0.1 -2.5
N -2.2 -0.7 -3.5
C -1.2 -1.5 -3.2
C -0.7 -1.7 -1.9
S 1.1 1.7 2.0
C 2.6 1.1 2.7
O 0.0 1.2 2.7
O 1.3 3.1 1.8
H -1.2 -0.5 1.2
H -0.6 -2.1 0.8
H 0.2 1.4 -0.1
H 2.0 1.1 -0.1
H -2.6 0.6 -0.4
H -3.5 0.8 -2.7
H -0.8 -2.1 -4.0
H 0.1 -2.4 -1.7
H 3.5 1.4 2.1
H 2.6 -0.0 2.7
H 2.6 1.5 3.7

Transition state (Å), 55.3 kcal/mol above it:
C -1.1 -1.4 0.2
C -0.0 -0.8 1.2
O 0.5 -1.5 2.0
C 0.2 0.6 1.0
C -1.2 -0.8 -1.2
C -2.3 -0.0 -1.6
C -2.3 0.5 -2.9
N -1.2 0.4 -3.7
C -0.2 -0.3 -3.3
C -0.1 -0.9 -2.0
S 1.5 1.4 1.9
C 2.8 0.3 2.5
O 0.6 1.6 3.1
O 2.1 2.5 1.3
H -2.1 -1.2 0.7
H -0.9 -2.4 0.2
H -0.3 1.2 2.3
H 0.1 1.1 0.0
H -3.1 0.1 -1.0
H -3.1 1.0 -3.3
H 0.7 -0.4 -4.0
H 0.8 -1.4 -1.7
H 3.4 0.1 1.6
H 2.3 -0.6 2.9
H 3.3 0.8 3.2

Product (Å), at 3.2 kcal/mol:
C -1.3 -1.2 0.4
C -0.5 -0.5 1.3
O -0.7 -0.9 2.6
C 0.3 0.6 1.0
C -1.2 -0.8 -1.1
C -1.9 0.2 -1.6
C -1.7 0.5 -3.0
N -0.8 -0.1 -3.8
C -0.1 -1.1 -3.2
C -0.2 -1.5 -1.9
S 1.2 1.5 2.1
C 2.9 1.1 1.8
O 0.9 1.0 3.5
O 1.1 2.9 1.9
H -2.4 -1.2 0.7
H -1.1 -2.3 0.5
H -0.2 -0.4 3.2
H 0.3 0.9 -0.0
H -2.7 0.7 -1.1
H -2.3 1.3 -3.4
H 0.6 -1.5 -3.9
H 0.4 -2.3 -1.5
H 3.1 1.3 0.8
H 3.0 -0.0 2.0
H 3.5 1.6 2.5

Changing bonds at start, saddle and product (Å; atoms numbered as listed): C4–H17 1.09, 1.51, 2.43; O3–H17 3.24, 2.85, 0.98